Easiest reactions found, calculated (gas phase, electronic energies; products apart; closed-shell steps only)

**CCC(C)(Br)S/N=C\Cl**

| product | reaction energy (kcal/mol) | barrier (kcal/mol) | kind |
|---|---|---|---|
| Br.C/C=C(/C)S/N=C\Cl | 19.1 ± 0.7 | 39.5 ± 0.6 | loss of hydrogen bromide |
| Br.C=C(CC)S/N=C\Cl | 21.0 ± 0.7 | 39.9 ± 0.6 | loss of hydrogen bromide |
| Br.C/C=C(\C)S/N=C\Cl | 19.4 ± 0.7 | 40.2 ± 0.6 | loss of hydrogen bromide |
| C=C(Br)CC.S/N=C\Cl | 27.1 ± 0.6 | 63.1 ± 0.6 |  |
| C=C(Br)CC.S=NCCl | 48.2 ± 2.1 | 67.2 ± 0.6 |  |
| C[C@H]1C=NS[C@@]1(C)Br.Cl | 0.1 ± 0.6 | 72.8 ± 0.6 | loss of hydrogen chloride |

* * *

**C/C=C/C(N)(Cl)/N=C(\F)Br**

| product | reaction energy (kcal/mol) | barrier (kcal/mol) | kind |
|---|---|---|---|
| C/C=C/C(=N)/N=C(\F)Br.Cl | 8.2 ± 0.7 | 18.8 ± 0.7 | loss of hydrogen chloride |
| C/C=C/C(=N)Cl.N=C(F)Br | 6.7 ± 0.7 | 47.7 ± 0.7 |  |
| C/C=C/C(=N)NC(F)(Cl)Br | -3.3 ± 0.7 | 62.4 ± 0.7 |  |
| C=C[C@H]1N([C@H](F)Br)[C@@]1(N)Cl | 17.0 ± 0.7 | 72.5 ± 0.7 |  |

* * *

**COC(=N)[C@]12C[C@H]1CN=N2**

| product | reaction energy (kcal/mol) | barrier (kcal/mol) | kind |
|---|---|---|---|
| C=C/C(=N\N=C)C(=N)OC | 9.3 ± 0.7 | 49.1 ± 0.7 |  |
| COC(=N)C1=NN=CCC1 | -10.5 ± 0.7 | 50.3 ± 0.8 |  |
| COC(=N)C1=NNC=CC1 | -15.4 ± 0.7 | 51.4 ± 0.7 |  |
| COC(=N)[C@]12C[C@H]1C=[NH+][N-]2 | 13.9 ± 0.7 | 60.0 ± 0.7 | [1,2] hydrogen shift |
| COC(=N)C1=NNCC=C1 | -11.7 ± 0.7 | 63.0 ± 0.7 |  |
| COC(=N)C1=NN=CC1C | -14.2 ± 0.7 | 64.0 ± 2.1 |  |
| C=C1CNN=C1C(=N)OC | -9.8 ± 0.7 | 79.7 ± 0.7 |  |

* * *

**C[C@H]1OC=C=C2C[C@]21C**

| product | reaction energy (kcal/mol) | barrier (kcal/mol) | kind |
|---|---|---|---|
| C/C=C(/C)CC#CC=O | -45.1 ± 0.5 | 8.5 ± 0.4 |  |
| C#CC1=C(C)C1.CC=O | 4.0 ± 0.5 | 40.1 ± 0.4 | retro-[4+2] cycloaddition |

* * *

**OB(O)C(Cl)Cc1ccncc1**

| product | reaction energy (kcal/mol) | barrier (kcal/mol) | kind |
|---|---|---|---|
| Cl.OB(O)/C=C\c1ccncc1 | 17.4 ± 0.8 | 59.2 ± 0.8 | loss of hydrogen chloride |
| Cl.OB(O)/C=C/c1ccncc1 | 17.1 ± 0.8 | 59.4 ± 0.8 | loss of hydrogen chloride |
| OB1O[C@]2(C=CN=CC2)C[C@@H]1Cl | 27.8 ± 0.9 | 75.0 ± 0.9 |  |

* * *

**C=C1CSC(P)S1**

| product | reaction energy (kcal/mol) | barrier (kcal/mol) | kind |
|---|---|---|---|
| CC(=S)CSC=P | 11.5 ± 0.5 | 37.4 ± 0.5 |  |
| C=C(S)CSC=P | 15.3 ± 0.5 | 53.7 ± 2.1 |  |
| C=C(CS)SC=P | 16.9 ± 0.5 | 59.2 ± 0.5 |  |
| C=C(C)SC(P)=S | 7.6 ± 0.5 | 67.4 ± 0.6 |  |
| C=C(CP)SC=S | 12.3 ± 0.5 | 68.1 ± 0.6 |  |
| PC=S.S=C1CC1 | 57.0 ± 0.5 | 77.6 ± 0.5 |  |
| CPC1S[C]CS1 | 31.8 ± 0.5 | 92.8 ± 0.5 |  |

* * *

**N[C@](O)(S)N1C[C@H](O)B1CO**

| product | reaction energy (kcal/mol) | barrier (kcal/mol) | kind |
|---|---|---|---|
| NC(=O)N1CC(O)B1CO.S | -12.2 ± 0.8 | 25.4 ± 0.8 | loss of hydrogen sulfide |
| [NH3+][C@](O)([S-])N1C[C@H](O)B1CO | 10.3 ± 0.8 | 31.0 ± 0.8 | [1,3] hydrogen shift |
| NC(=S)N1CC(O)B1CO.O | -8.5 ± 0.8 | 37.3 ± 0.8 | loss of water |
| N.O=C(S)N1CC(O)B1CO | -4.3 ± 0.8 | 40.0 ± 0.8 | loss of ammonia |
| N=C(S)N1CC(O)B1CO.O | 6.7 ± 0.8 | 55.4 ± 0.8 | loss of water |
| NC(O)(S)[N+]1=CC(O)[BH-]1CO | 16.6 ± 0.8 | 64.7 ± 0.8 | hydrogen shift |
| CN(B(C=O)CO)C(N)(O)S | -3.1 ± 0.8 | 79.8 ± 0.8 |  |

* * *

**[C-]#[N+]CO**

| product | reaction energy (kcal/mol) | barrier (kcal/mol) | kind |
|---|---|---|---|
| N#CCO | -18.9 ± 0.3 | 35.6 ± 0.3 | [1,2] shift of a group |
| C#N.C=O | 1.9 ± 0.3 | 52.9 ± 0.3 | loss of formaldehyde |
| C=N[C]O | 23.8 ± 0.3 | 75.9 ± 0.3 | [1,3] shift of a group |